Reactions found by calculation (electronic energies, gas phase; relative to separate molecules; products apart, ions in contact; closed-shell steps only)

C1=[P:2]([OH:1])=[CH:3]1 → C([P:2]=[O:1])=[CH2:3] (rearrangement): broken O1–H4, P2–C3; formed C3–H4; ΔE -59 ± 1 kJ/mol; activation energy 198 ± 1 kJ/mol

C1=[P:2]([OH:1])=[CH:3]1 → C1=[P:2][CH:3]1[OH:1] ([1,2] shift of a group): broken O1–P2; formed O1–C3; ΔE 86 ± 1 kJ/mol; activation energy 250 ± 1 kJ/mol

* * *

O=C1C=C[C:1](=[O:2])C=C1F.[ClH:3] → O=C1C=C[C:1]([OH:2])([Cl:3])C=C1F (addition): broken Cl3–H4; formed C1–Cl3, O2–H4; ΔE -9 ± 3 kJ/mol; activation energy 99 ± 3 kJ/mol

O=C1C=C[C:2](=[O:1])C(F)=C1.[ClH:3] → O=C1C=C[C:2]([OH:1])([Cl:3])C(F)=C1 (addition): broken Cl3–H4; formed O1–H4, C2–Cl3; ΔE -23 ± 3 kJ/mol; activation energy 115 ± 3 kJ/mol

O=C1C(F)=CC(=O)[CH:2]=[CH:1]1.[ClH:3] → O=C1C(F)=CC(=O)[CH:2]([Cl:3])[CH2:1]1 (addition): broken Cl3–H4; formed C1–H4, C2–Cl3; ΔE -47 ± 3 kJ/mol; activation energy 198 ± 3 kJ/mol

O=C1C(F)=CC(=O)[CH:2]=[CH:1]1.[ClH:3] → O=C1C(F)=CC(=O)[CH2:2][CH:1]1[Cl:3] (addition): broken Cl3–H4; formed C1–Cl3, C2–H4; ΔE -46 ± 3 kJ/mol; activation energy 200 ± 3 kJ/mol

* * *

C/C(F)=N/[NH2+:4][BH2-:1][C:2](=O)[N:3]=C=O → C/C(F)=N/[NH2:4].O=C=[N:3][BH2-:1][C:2]#[O+] (fragmentation): broken B1–N4, C2–N3; formed B1–N3; ΔE 37 ± 3 kJ/mol; activation energy 146 ± 3 kJ/mol

C/[C:2](F)=[N:3]/[NH2+][BH2-:1]C(=O)N=C=O → C[CH:2](F)[N:3]1[NH2+][BH-:1]1C(=O)N=C=O (rearrangement): broken B1–H4; formed B1–N3, H4–C2; ΔE -26 ± 3 kJ/mol; activation energy 201 ± 3 kJ/mol

C/C(F)=N/[NH2+][BH2-:1]C(N=[C:3]=O)=[O:2] → C/C(F)=N/[NH2+][BH-:1]1/C(=N\[CH:3]=O)[O:2]1 (rearrangement): broken B1–H4; formed B1–O2, C3–H4; ΔE 72 ± 3 kJ/mol; activation energy 208 ± 3 kJ/mol

C/[C:4](=N/[NH2+][BH2-:1][C:2](N=C=O)=[O:3])[F:5] → C[C:4]1=N[NH2+][BH2-:1][O:3][C:2]1(N=C=O)[F:5] (rearrangement): broken B1–C2, C4–F5; formed B1–O3, C2–C4, C2–F5; ΔE -67 ± 3 kJ/mol; activation energy 279 ± 3 kJ/mol

C/[C:4](F)=[N:5]/[NH2+][BH2-:1][C:2](=O)N=[C:3]=O → C[C:4](F)([C:3](=O)N=[C:2]=O)[N:5]1[NH2+][BH2-:1]1 (rearrangement): broken B1–C2; formed B1–N5, C3–C4; ΔE 16 ± 3 kJ/mol; activation energy 305 ± 3 kJ/mol

* * *

CC(=O)OC1=C[C:1](=[O:2])C=CC1=O.C[NH:3]C → CC(=O)OC1=C[C:1]([OH:2])([N:3](C)C)C=CC1=O (addition): broken N3–H4; formed C1–N3, O2–H4; ΔE -35 ± 4 kJ/mol; activation energy 112 ± 4 kJ/mol

CC(=O)OC1=CC(=[O:1])C=CC1=O.CN[CH3:2] → CC(=O)Oc1cc([OH:1])ccc1[O-].C[NH+]=[CH2:2] (hydrogen transfer between molecules): broken C2–H3; formed O1–H3; ΔE 138 ± 9 kJ/mol; activation energy 173 ± 9 kJ/mol

CC(=O)OC1=CC(=O)C=[CH:2][C:1]1=O.C[NH:3]C → CC(=O)O/C(=C/C(=O)C=[CH2:2])[C:1](=O)[N:3](C)C (two become one): broken C1–C2, N3–H4; formed C1–N3, C2–H4; ΔE -40 ± 4 kJ/mol; activation energy 271 ± 4 kJ/mol

* * *

O[C:1](C(CC[OH:3])NOC(F)(F)F)=[O:2] → O[C:1]1([OH:2])C(NOC(F)(F)F)CC[O:3]1 (rearrangement): broken O3–H4; formed C1–O3, O2–H4; ΔE 16 ± 4 kJ/mol; activation energy 189 ± 4 kJ/mol

O=[C:3]([CH:2](CCO)[NH:1]OC(F)(F)F)[OH:4] → OCC/[CH:2]=[N:1]/OC(F)(F)F.[O+]#[C-:3].[OH2:4] (fragmentation): broken N1–H5, C2–C3, C3–O4; formed O4–H5; ΔE 100 ± 4 kJ/mol; activation energy 272 ± 4 kJ/mol

OC([CH:1](NOC(F)(F)F)[CH2:3][CH2:4]O)=[O:2] → OC(=[CH:1]NOC(F)(F)F)[OH:2].O[CH:4]=[CH2:3] (fragmentation): broken C1–C3, C4–H5; formed O2–H5; ΔE 168 ± 4 kJ/mol; activation energy 312 ± 4 kJ/mol

OCC[CH:1](NOC(F)(F)F)C(O)=[O:2] → OCC[C:1](NOC(F)(F)F)=C(O)[OH:2] ([1,3] hydrogen shift): broken C1–H3; formed O2–H3; ΔE 68 ± 4 kJ/mol; activation energy 318 ± 4 kJ/mol

O=[C:2]([CH:1](CCO)NOC(F)(F)F)[OH:3] → O=[C:2]=[O:3].OCC[CH2:1]NOC(F)(F)F (loss of carbon dioxide): broken C1–C2, O3–H4; formed C1–H4; ΔE -32 ± 4 kJ/mol; activation energy 360 ± 4 kJ/mol

* * *

CO[N:3]([CH2:2]C(N)=[CH2:1])[CH3:4] → CO[N:3]=[CH2:4].NC([CH3:1])=[CH2:2] (fragmentation): broken C2–N3, C4–H5; formed C1–H5; ΔE 42 ± 2 kJ/mol; activation energy 229 ± 3 kJ/mol

C=C(N)C[N:1]([CH3:2])[O:3]C → C=C(N)C[N:1]=[CH2:2].C[OH:3] (loss of methanol): broken N1–O3, C2–H4; formed O3–H4; ΔE -63 ± 2 kJ/mol; activation energy 247 ± 2 kJ/mol

C=C(N)[CH2:1][N:2](C)[O:3]C → C=C(N)/[CH:1]=[N:2]\C.C[OH:3] (loss of methanol): broken C1–H4, N2–O3; formed O3–H4; ΔE -53 ± 3 kJ/mol; activation energy 258 ± 2 kJ/mol

CON(C)CC(=[CH2:1])[NH2:2] → CON(C)CC([CH3:1])=[NH:2] ([1,3] hydrogen shift): broken N2–H3; formed C1–H3; ΔE -12 ± 2 kJ/mol; activation energy 279 ± 2 kJ/mol

* * *

C=[C:1](OC)[C:2]1=[N:3][CH2:4]1 → C=[C:1](OC)[N:3]=[C:2]=[CH2:4] (rearrangement): broken C1–C2, N3–C4; formed C1–N3; ΔE -50 ± 2 kJ/mol; activation energy 223 ± 9 kJ/mol

C=[C:1](OC)[C:2]1=N[CH2:3]1 → C=[C:1](OC)[CH2:3][N+]#[C-:2] (rearrangement): broken C1–C2, C2–C3; formed C1–C3; ΔE -72 ± 2 kJ/mol; activation energy 263 ± 2 kJ/mol

C=[C:1](C1=[N:4]C1)[O:2][CH3:3] → C=[C:1]=C1C[NH:4]1.[O:2]=[CH2:3] (loss of formaldehyde): broken C1–O2, C3–H5; formed N4–H5; ΔE 145 ± 2 kJ/mol; activation energy 270 ± 2 kJ/mol

COC(C1=N[CH2:2]1)=[CH2:1] → CO/C(=C1N=[CH:2]\1)[CH3:1] ([1,5] hydrogen shift): broken C2–H3; formed C1–H3; ΔE 65 ± 2 kJ/mol; activation energy 337 ± 2 kJ/mol

C1N=C1C(O[CH3:2])=[CH2:1] → C1N=C1[C-]([O+]=[CH2:2])[CH3:1] ([1,4] hydrogen shift): broken C2–H3; formed C1–H3; ΔE 152 ± 2 kJ/mol; activation energy 337 ± 9 kJ/mol

COC(C1=N[CH2:2]1)=[CH2:1] → CO/C(=C1N=[CH:2]/1)[CH3:1] ([1,5] hydrogen shift): broken C2–H3; formed C1–H3; ΔE 65 ± 2 kJ/mol; activation energy 391 ± 2 kJ/mol

* * *

C=CC(=[CH2:3])[CH3:4].COC1=CC(=O)[CH:2]=[CH:1]C1=O → C=CC([CH2:3][CH:2]1C(=O)C=C(OC)C(=O)[CH2:1]1)=[CH2:4] (addition): broken C4–H5; formed C1–H5, C2–C3; ΔE -82 ± 3 kJ/mol; activation energy 116 ± 3 kJ/mol

CC(C=[CH2:4])=[CH2:3].COC1=C[C:1](=[O:2])C=CC1=O → COC1=C[C:1]2(C=CC1=O)[O:2][CH2:4]C=C(C)[CH2:3]2 ([4+2] cycloaddition): formed C1–C3, O2–C4; ΔE -57 ± 3 kJ/mol; activation energy 127 ± 3 kJ/mol